Computed reactions, easiest found (gas phase, no zero-point energy; products apart, ions in contact; machine-learned potential)

Start: CCC1(Cl)CCSNC1

| product | barrier (kJ/mol) | reaction energy (kJ/mol) | kind |
|---|---|---|---|
| CCC1=CCSNC1.Cl | 215 ± 3 | 94 ± 3 | loss of hydrogen chloride |
| CCC1=CNSCC1.Cl | 217 ± 3 | 94 ± 3 | loss of hydrogen chloride |
| CCC1(Cl)CC[NH+]([S-])C1 | 267 ± 9 | 79 ± 3 | [1,2] shift of a group |
| CC[C@@H]1CNSC[C@@H]1Cl | 270 ± 3 | 18 ± 3 |  |
| CCC(Cl)(C=N)CCS | 312 ± 9 | 42 ± 3 |  |
| CCC1=CC[SH+]NC1.[Cl-] | 333 ± 3 | 166 ± 3 | loss of chloride |
| C=CC(Cl)(CC)CNS | 387 ± 3 | 108 ± 3 |  |
| C=NSCCC(Cl)CC | 460 ± 3 | 77 ± 3 |  |